Computed reactions and their energies (gas phase, electronic energies; products apart; machine-learned potential, ±0.7 kcal/mol)

OCOC1=C2CCC2=NC1

| product | reaction energy (kcal/mol) |
|---|---|
| C=O.O=C1CN=C2CCC12 | 5.0 |
| OCOC1C=NC2=C1CC2 | 14.0 |
| C=O.OC1=C2CCC2=NC1 | 17.1 |